Computed reactions and barriers (gas phase, electronic energies; products apart; closed-shell steps only)

CC(=O)C/C(=C/C=[O:2])[CH:1]1CC1 → CC(=O)CC(/C=C\[OH:2])=[C:1]1CC1 ([1,5] hydrogen shift): broken C1-H3; formed O2-H3; energy change +15 ± 1 kcal/mol, barrier 35 ± 1 kcal/mol

CC(=O)C/C(=C/C=[O:3])[CH:2]1C[CH2:1]1 → CC(=O)CC1=[CH:2]C[CH2:1][O:3]C=C1 ([1,5] shift of a group): broken C1-C2; formed C1-O3; energy change -11 ± 1 kcal/mol, barrier 50 ± 1 kcal/mol

CC(=O)C/C(=C/[CH:3]=O)[CH:2]1C[CH2:1]1 → CC(=O)C/C(C=[C:3]=O)=[CH:2]/C[CH3:1] (rearrangement): broken C1-C2, C3-H4; formed C1-H4; energy change -8 ± 1 kcal/mol, barrier 56 ± 2 kcal/mol

CC(=O)C/C(=C/[CH:3]=O)[CH:2]1C[CH2:1]1 → CC(=O)C/C(C=[C:3]=O)=[CH:2]\C[CH3:1] (rearrangement): broken C1-C2, C3-H4; formed C1-H4; energy change -7 ± 1 kcal/mol, barrier 65 ± 1 kcal/mol

O=C/[CH:1]=C(\C1CC1)[CH2:2][C:3](=O)[CH3:4] → O=C[CH2:1]C(C1CC1)=[CH2:2].O=[C:3]=[CH2:4] (loss of ketene): broken C2-C3, C4-H5; formed C1-H5; energy change +31 ± 1 kcal/mol, barrier 65 ± 1 kcal/mol

C[C:3](C/C([CH:1]1CC1)=[CH:2]/C=O)=[O:4] → C[C@@H:3]1CC(=[C:1]2CC2)[C@@H:2](C=O)[O:4]1 (rearrangement): broken C1-H5; formed C2-O4, C3-H5; energy change +17 ± 1 kcal/mol, barrier 88 ± 2 kcal/mol


CC#C/[CH:4]=C/[CH:3]1[CH2:1][CH2:2]1 → CC#C[CH2:4]/C=[CH:3]\[CH:1]=[CH2:2] (rearrangement): broken C1-H5, C2-C3; formed C4-H5; energy change -5 ± 1 kcal/mol, barrier 57 ± 2 kcal/mol

CC#C/C=C/[CH:3]1[CH2:1][CH2:2]1 → CC#C/C=C/[CH2:3][CH:1]=[CH2:2] (rearrangement): broken C1-H4, C2-C3; formed C3-H4; energy change -5 ± 1 kcal/mol, barrier 59 ± 2 kcal/mol

CC#C/C=C/[CH:3]1[CH2:1][CH2:2]1 → CC#C/C=C/[C:3]([CH3:1])=[CH2:2] (rearrangement): broken C1-C2, C3-H4; formed C1-H4; energy change -13 ± 1 kcal/mol, barrier 71 ± 2 kcal/mol

C(#C[CH3:2])/C=[CH:1]/C1CC1 → C(=C=[CH2:2])=C[CH2:1]C1CC1 ([1,5] hydrogen shift): broken C2-H3; formed C1-H3; energy change +13 ± 1 kcal/mol, barrier 75 ± 1 kcal/mol

C[C:2]#C/C=C/[CH:1]1CC1 → C[CH:2]=C=CC=[C:1]1CC1 ([1,5] hydrogen shift): broken C1-H3; formed C2-H3; energy change +11 ± 1 kcal/mol, barrier 88 ± 1 kcal/mol

C[C:1]#C/C=[CH:2]/C1C[CH2:3]1 → C[CH:1]=C=C[C@H:2]1[C@@H]2C[C@@H:3]21 (rearrangement): broken C3-H4; formed C1-H4, C2-C3; energy change +21 ± 1 kcal/mol, barrier 90 ± 1 kcal/mol


CC(=O)/[CH:1]=C\C=C/[NH2:2] → CC(=O)[CH2:1]/C=C\C=[NH:2] ([1,5] hydrogen shift): broken N2-H3; formed C1-H3; energy change +4 ± 1 kcal/mol, barrier 29 ± 1 kcal/mol

C(=C/[NH2:2])/C=[CH:1]\C([CH3:3])=[O:4] → C(/C=C\[CH2:1]C(=[CH2:3])[OH:4])=[NH:2] (rearrangement): broken N2-H5, C3-H6; formed C1-H6, O4-H5; energy change +15 ± 1 kcal/mol, barrier 74 ± 1 kcal/mol

CC(=O)/[CH:1]=C\C=[CH:2]/[NH2:3] → CC(=O)[CH:1]1C=C[CH2:2][NH:3]1 (rearrangement): broken N3-H4; formed C1-N3, C2-H4; energy change -1 ± 1 kcal/mol, barrier 79 ± 1 kcal/mol


N/[CH:2]=C/C=[CH:1]/C1CO1 → N[C@H:2]1C=C[C@@H:1]1[C@H]1CO1 (ring closure (ring of 4)): formed C1-C2; energy change +17 ± 1 kcal/mol, barrier 41 ± 1 kcal/mol

N/C=C/[CH:1]=C/[CH:2]1[CH2:3][O:4]1 → N/C=C/[CH2:1]/C=[CH:2]\[CH:3]=[O:4] (rearrangement): broken C2-O4, C3-H5; formed C1-H5; energy change -17 ± 1 kcal/mol, barrier 47 ± 1 kcal/mol

N/C=C/C=C/[CH:1]1[CH2:2][O:3]1 → N/C=C/C=C/[CH2:1][CH:2]=[O:3] (rearrangement): broken C1-O3, C2-H4; formed C1-H4; energy change -20 ± 1 kcal/mol, barrier 48 ± 2 kcal/mol

N/[CH:1]=C/C=C/[CH:2]1C[O:3]1 → N[CH:1]1C=CC=[CH:2]C[O:3]1 ([1,5] shift of a group): broken C2-O3; formed C1-O3; energy change -17 ± 1 kcal/mol, barrier 50 ± 1 kcal/mol

N/[CH:2]=C/C=[CH:1]/C1O[CH2:3]1 → N[CH2:2]/C=C\[C@@H:1]1[C@@H]2O[C@@H:3]21 (rearrangement): broken C3-H4; formed C1-C3, C2-H4; energy change +45 ± 1 kcal/mol, barrier 93 ± 1 kcal/mol


CN(C)C([CH:2]1C[CH2:1]1)=[CH2:3] → CN(C)C1=[CH:2]C[CH2:1][CH2:3]1 ([1,3] shift of a group): broken C1-C2; formed C1-C3; energy change -24 ± 1 kcal/mol, barrier 58 ± 2 kcal/mol

C=C(N(C)C)[CH:3]1[CH2:1][CH2:2]1 → C=C(N(C)C)[CH2:3][CH:1]=[CH2:2] (rearrangement): broken C1-H4, C2-C3; formed C3-H4; energy change -5 ± 1 kcal/mol, barrier 64 ± 2 kcal/mol

CN(C)[C:2](C1C[CH2:1]1)=[CH2:3] → CN(C)[C@:2]1([CH3:3])[C@H]2C[C@H:1]21 (rearrangement): broken C1-H4; formed C1-C2, C3-H4; energy change +24 ± 1 kcal/mol, barrier 71 ± 1 kcal/mol

C=C([CH:1]1CC1)[N:2](C)C → [CH2-]C(=[C:1]1CC1)[NH+:2](C)C ([1,3] hydrogen shift): broken C1-H3; formed N2-H3; energy change +63 ± 1 kcal/mol, barrier 72 ± 1 kcal/mol


Nc1ccc(/C(C2CC2)=[CH:1]\C(=O)O[CH3:3])[cH:2]c1 → NC1=C[CH:2]2C(=C(C3CC3)[CH2:1]C(=O)O[CH2:3]2)C=C1 (rearrangement): broken C3-H4; formed C1-H4, C2-C3; energy change +17 ± 1 kcal/mol, barrier 71 ± 2 kcal/mol